Calculated relative energies of isomers, kJ/mol (gas phase, no zero-point energy; best shapes found; machine-learned potential)

| isomer | energy |
|---|---|
| C=C1CCC(C)C1(C)C | 0 |
| C/C=C/CC(C)=C(C)C | 67 ± 2 |
| C=CCCC(C)=C(C)C | 77 ± 2 |

| isomer | energy |
|---|---|
| NC1CN=C(Cl)C1=O | 0 |
| C=NC(Cl)C(=O)C=N | 84 ± 2 |
| O=C1[C@H]2CN(N2)[C@H]1Cl | 210 ± 2 |
| CN1[NH+]=C=C([O-])C1Cl | 256 ± 2 |
| C=[N+]1NC=C([O-])C1Cl | 310 ± 2 |

| isomer | energy |
|---|---|
| C=C1C(=N)SOC1(O)C(=O)F | 0 |
| N=C1SOC/C1=C(\O)C(=O)F | 8 ± 9 |
| C=C(C(=N)[S+]=O)/C(O)=C(\[O-])F | 118 ± 9 |

| isomer | energy |
|---|---|
| C=COC(C=C)=C1C=C[N-]C=C1 | 0 |
| C=CC([O-])(C=C)c1ccncc1 | 3 ± 4 |
| C=CC(O)(C=C)C1=C=C[N-]C=C1 | 74 ± 4 |
| [CH-]=CC(O)(C=C)c1ccncc1 | 93 ± 4 |
| C=[C-]C(O)(C=C)c1ccncc1 | 101 ± 4 |

| isomer | energy |
|---|---|
| C=C(CC)C1=NCC1 | 0 |
| C=NC(=C)C(=C)CC | 3 ± 2 |
| C=NC1=C(CC)CC1 | 22 ± 2 |
| C#[N+][C-](C)C(=C)CC | 95 ± 2 |

| isomer | energy |
|---|---|
| C=NC(N)(S)OC | 0 |
| C=NC([NH3+])([S-])OC | 58 ± 2 |
| C=[NH+]C(N)([S-])OC | 62 ± 2 |

| isomer | energy |
|---|---|
| CC1PNC(=N)C1(C)C | 0 |
| CC(PN)C(C)(C)C#N | 36 ± 3 |
| CC1P(N)N[C]C1(C)C | 126 ± 3 |

| isomer | energy |
|---|---|
| C=CC(=O)N(C)CC=O | 0 |
| CN1C=CO/C1=C\CO | 77 ± 3 |
| CN1CC2OCC=C1O2 | 193 ± 3 |
| C[NH+]1CC2OC[C-]=C1O2 | 422 ± 3 |

| isomer | energy |
|---|---|
| CC/C(=N\C)C(N)O | 0 |
| CCC(O)(C=N)NC | 11 ± 2 |
| C/C=C(/NC)C(N)O | 23 ± 2 |
| CCC(=N)C(N)OC | 29 ± 2 |
| CC/C(=N/C)C(N)O | 29 ± 2 |
| CC[C@]1(NC)O[C@@H]1N | 60 ± 2 |

| isomer | energy |
|---|---|
| FC1(F)C=CCCC1 | 0 |
| CC1=CC(F)(F)CC1 | 1 ± 2 |
| CC1C=CCC1(F)F | 16 ± 2 |
| C=C1CCCC1(F)F | 29 ± 2 |
| FC1(F)CC[C@H]2C[C@H]21 | 39 ± 2 |
| F[C@@H]1[C@@H]2C[C@@H]2C[C@@H]1F | 90 ± 2 |